Computed reactions, easiest found (gas phase, electronic energies; relative to separate molecules; products apart, ions in contact; from a machine-learned potential)

Start: C=[N+](C)[O-].CC(=O)NC=O
1. CC(=O)NC1OCN(C)O1; Ea = 60 ± 3 kJ/mol, reaction energy -44 ± 3 kJ/mol
2. C=C(NC=O)OCN(C)O; Ea = 134 ± 3 kJ/mol, reaction energy 30 ± 3 kJ/mol
3. CC(=N)O.[CH]N(C)OC=O; Ea = 172 ± 3 kJ/mol, reaction energy 188 ± 3 kJ/mol
4. C=N[O-].CO/C(C)=[NH+]\C=O; Ea = 344 ± 9 kJ/mol, reaction energy 278 ± 9 kJ/mol

---

Start: C=[N+](C)[O-].COCC=O
1. COCC1OCN(C)O1; Ea = 28 ± 3 kJ/mol, reaction energy -85 ± 3 kJ/mol
2. C=[N+]([O-])CC(O)COC; Ea = 86 ± 3 kJ/mol, reaction energy -91 ± 3 kJ/mol
3. CO/C=C/OCN(C)O; Ea = 128 ± 3 kJ/mol, reaction energy -26 ± 3 kJ/mol
4. COC(C=O)CN(C)O; Ea = 145 ± 3 kJ/mol, reaction energy -98 ± 3 kJ/mol
5. CN(O)CCOCC=O; Ea = 192 ± 3 kJ/mol, reaction energy -90 ± 3 kJ/mol
6. C=NOC(COC)OC; Ea = 245 ± 3 kJ/mol, reaction energy -59 ± 3 kJ/mol
7. COCCN(C)OC=O; Ea = 262 ± 3 kJ/mol, reaction energy -132 ± 3 kJ/mol
8. C=N[O-].C[O+](C)CC=O; Ea = 307 ± 3 kJ/mol, reaction energy 273 ± 3 kJ/mol
9. CON(C)COCC=O; Ea = 328 ± 3 kJ/mol, reaction energy -66 ± 3 kJ/mol
10. C=NO.C[O+](C)/C=C\[O-]; Ea = 342 ± 3 kJ/mol, reaction energy 203 ± 3 kJ/mol

---

Start: C=[N+](C)[O-].O=CCc1ccccc1
1. CN1C[C@H]2C=CC(CC=O)=C[C@H]2O1; Ea = 107 ± 4 kJ/mol, reaction energy 6 ± 4 kJ/mol
2. CN(O)CC(=O)Cc1ccccc1; Ea = 135 ± 4 kJ/mol, reaction energy -111 ± 4 kJ/mol
3. C=NOC(Cc1ccccc1)OC; Ea = 253 ± 4 kJ/mol, reaction energy -62 ± 4 kJ/mol

---

Start: C=[N+](C)[O-].O=Cc1cccs1
1. CN(O)CC(=O)c1cccs1; Ea = 142 ± 3 kJ/mol, reaction energy -101 ± 3 kJ/mol
2. CN([O-])CO/C=C1/C=CC=[S+]1; Ea = 142 ± 9 kJ/mol, reaction energy 121 ± 9 kJ/mol
3. CN(O)Cc1csc(C=O)c1; Ea = 146 ± 3 kJ/mol, reaction energy -92 ± 3 kJ/mol
4. C=NC.O=CC1=CC=CS1=O; Ea = 218 ± 3 kJ/mol, reaction energy 44 ± 3 kJ/mol
5. CN1CC(C(=S)C=O)C=CO1; Ea = 264 ± 3 kJ/mol, reaction energy 28 ± 3 kJ/mol
6. C=NOC(OC)c1cccs1; Ea = 269 ± 3 kJ/mol, reaction energy -35 ± 3 kJ/mol

---

Start: C=[N+](C)[O-].O=COC(F)(F)F
1. CN1COC(OC(F)(F)F)O1; Ea = 38 ± 3 kJ/mol, reaction energy -52 ± 3 kJ/mol

---

Start: CN(C)C=O.O=[O+][O-]
1. CN(C=O)COOO; Ea = 67 ± 9 kJ/mol, reaction energy -207 ± 2 kJ/mol
2. CN(C)C(=O)OOO; Ea = 72 ± 9 kJ/mol, reaction energy -243 ± 2 kJ/mol
3. C=[N+](C)C=O.[O-]OO; Ea = 77 ± 9 kJ/mol, reaction energy 47 ± 9 kJ/mol
4. CN(C)C1OOOO1; Ea = 133 ± 2 kJ/mol, reaction energy 81 ± 2 kJ/mol

---

Start: NC(=O)C=O.O=[O+][O-]
1. NC(=O)C(=O)OOO; Ea = 90 ± 9 kJ/mol, reaction energy -251 ± 2 kJ/mol
2. N=C(C=O)OOOO; Ea = 109 ± 4 kJ/mol, reaction energy 101 ± 5 kJ/mol

---

Start: CS(=O)C=O.O=[O+][O-]
1. CS1(=O)(C=O)OOO1; Ea = 35 ± 9 kJ/mol, reaction energy -43 ± 8 kJ/mol